Computed reactions, easiest found (electronic energies, gas phase; products apart; closed-shell steps only)

From C[BH-](C)/[O+]=C/C=O
- CBC.[C-]#[O+].[CH]O: reaction energy 64 ± 1 kcal/mol   Ea = 66 ± 1 kcal/mol
- CBC.[C-]#[O+].[C-]#[O+].[H][H]: reaction energy 12 ± 1 kcal/mol   Ea = 71 ± 1 kcal/mol


From CC1(NO)CCOOC1
- CC(CO)(CC=O)NO: reaction energy -52 ± 1 kcal/mol   Ea = 43 ± 2 kcal/mol
- CC(C=O)(CCO)NO: reaction energy -52 ± 1 kcal/mol   Ea = 43 ± 2 kcal/mol
- CO.N=C1CCOOC1: reaction energy -8 ± 1 kcal/mol   Ea = 101 ± 1 kcal/mol  (loss of methanol)


From C=CN1[C@@H](C)[C@@H]2CC[C@@H]21
- C=C[C@@H]1CC[C@@H]1/N=C/C: reaction energy -10 ± 1 kcal/mol   Ea = 46 ± 1 kcal/mol


From C=C1C=C(Cl)N(P)C1
- CC1=C[C-](Cl)[N+](=P)C1: reaction energy 7 ± 1 kcal/mol   Ea = 50 ± 1 kcal/mol  ([1,5] hydrogen shift)
- P/N=C(\Cl)C=C1CC1: reaction energy 22 ± 1 kcal/mol   Ea = 59 ± 1 kcal/mol  ([1,5] shift of a group)
- C=C1CC(Cl)=[N+]([PH-])C1: reaction energy 15 ± 1 kcal/mol   Ea = 61 ± 1 kcal/mol  ([1,4] hydrogen shift)
- C=C1[CH-][N+](P)=C(Cl)C1: reaction energy 32 ± 1 kcal/mol   Ea = 69 ± 1 kcal/mol  (hydrogen shift)


From CNC(N)(CC=O)C(C)C
- CC(C)C(=N)CC=O.CN: reaction energy 14 ± 1 kcal/mol   Ea = 52 ± 1 kcal/mol  (loss of methylamine)
- C/N=C(\CC=O)C(C)C.N: reaction energy 11 ± 1 kcal/mol   Ea = 60 ± 1 kcal/mol  (loss of ammonia)


From CCN(/C=N/C)C(F)(Cl)OC
- C=C.CN/C=N/C(F)(Cl)OC: reaction energy 19 ± 1 kcal/mol   Ea = 54 ± 1 kcal/mol  (loss of ethylene)
- C/N=C/F.CC/N=C(/Cl)OC: reaction energy 25 ± 1 kcal/mol   Ea = 59 ± 1 kcal/mol
- CCN(C)/C=N/C(F)(Cl)OC: reaction energy -4 ± 1 kcal/mol   Ea = 70 ± 1 kcal/mol  ([1,3] shift of a group)
- CC/N=C/N(C)C(F)(Cl)OC: reaction energy 0 ± 1 kcal/mol   Ea = 82 ± 1 kcal/mol  ([1,3] shift of a group)
- C/N=C/NC(F)(Cl)OC.C=C: reaction energy 27 ± 1 kcal/mol   Ea = 85 ± 1 kcal/mol  (loss of ethylene)


From CC(C)[C@@]1(C)C[C@@]1(C)N
- C=C(N)C(C)(C)C(C)C: reaction energy -8 ± 1 kcal/mol   Ea = 70 ± 2 kcal/mol


From CC#CC1(C)CN1O
- CC=C=C(C)CN=O: reaction energy -6 ± 1 kcal/mol   Ea = 32 ± 1 kcal/mol
- CC#CC(C)CN=O: reaction energy -6 ± 1 kcal/mol   Ea = 48 ± 2 kcal/mol
- C=C(C#CC)CNO: reaction energy -9 ± 1 kcal/mol   Ea = 51 ± 1 kcal/mol
- CC#CC1(C)C=N1.O: reaction energy -12 ± 1 kcal/mol   Ea = 66 ± 1 kcal/mol  (loss of water)
- C=C=C=C(C)CNO: reaction energy 1 ± 1 kcal/mol   Ea = 66 ± 1 kcal/mol